Calculated start, saddle point and product (electronic energies, gas phase; from a machine-learned potential, ±3 kJ/mol)

CC(=O)[C@H](C)[C@]1(N)C[C@H]1F → C/C=C(/C)O.N=C1CC1F

Start (Å)
C -1.302 2.036 -0.922
C -1.427 0.638 -0.384
O -2.399 0.279 0.248
C -0.255 -0.306 -0.610
C -0.724 -1.721 -0.907
C 0.623 -0.257 0.642
N 0.086 -0.735 1.882
C 1.636 0.870 0.772
C 2.080 -0.513 0.441
F 2.754 -1.227 1.384
H -0.379 2.490 -0.562
H -1.242 2.001 -2.011
H -2.155 2.634 -0.618
H 0.340 0.077 -1.443
H -1.260 -1.765 -1.854
H 0.129 -2.398 -0.962
H -1.400 -2.067 -0.127
H -0.855 -0.387 2.019
H 0.044 -1.745 1.888
H 1.713 1.623 0.002
H 1.822 1.192 1.786
H 2.437 -0.737 -0.555

Saddle point (Å), 227 kJ/mol above the start
C -1.168 2.066 -0.646
C -1.278 0.603 -0.359
O -2.026 0.262 0.656
C -0.477 -0.329 -0.987
C -0.754 -1.802 -0.961
C 0.704 -0.245 0.857
N -0.078 -0.650 1.829
C 1.672 0.875 0.738
C 2.052 -0.557 0.364
F 2.883 -1.243 1.197
H -0.744 2.573 0.222
H -0.555 2.267 -1.522
H -2.164 2.476 -0.806
H 0.166 0.040 -1.778
H -1.202 -2.115 -1.905
H 0.159 -2.384 -0.822
H -1.452 -2.046 -0.164
H -1.293 -0.184 1.400
H -0.096 -1.668 1.860
H 1.617 1.590 -0.070
H 2.057 1.245 1.678
H 2.243 -0.792 -0.672

Product (Å), +156 kJ/mol from the start
C -1.129 2.472 -0.780
C -1.230 0.997 -0.577
O -1.418 0.702 0.740
C -1.161 0.100 -1.569
C -1.340 -1.381 -1.437
C 1.208 -0.995 1.342
N 0.110 -1.577 1.556
C 1.826 0.275 0.967
C 2.672 -0.929 1.393
F 3.288 -0.894 2.608
H -0.258 2.870 -0.257
H -1.052 2.717 -1.837
H -2.008 2.963 -0.365
H -0.995 0.497 -2.562
H -2.015 -1.750 -2.209
H -0.399 -1.923 -1.546
H -1.765 -1.655 -0.473
H -1.183 -0.220 0.930
H 0.255 -2.516 1.922
H 1.872 0.579 -0.071
H 1.717 1.075 1.688
H 3.271 -1.427 0.643

Bond lengths, start to saddle to product (Å; atoms in order): C4-C6 1.53, 2.19, 3.91; N7-H18 1.01, 1.37, 1.98; O3-H18 2.44, 1.13, 0.97